Calculated relative energies of isomers, kcal/mol (electronic energies, gas phase; best shapes found; ±0.5 kcal/mol)

| isomer | energy |
|---|---|
| CC(=N)OC/N=C\[SiH3] | 0.0 |
| C=NC([SiH3])OC(C)=N | 1.1 |
| CC(=O)NN1CC1[SiH3] | 17.5 |
| C/C(O)=N\N1CC1[SiH3] | 21.5 |
| CC(=O)N[NH+]1CC1[SiH2-] | 58.7 |

| isomer | energy |
|---|---|
| C/C=N/CCC#N | 0.0 |
| N=C1CCN2CC12 | 19.5 |
| CCN1CC1C#N | 20.5 |
| C/C=N/CC=C=N | 28.4 |
| C/C=N\CC=C=N | 31.2 |
| C[C@H]1N[C][C@@H]2CN12 | 50.1 |
| C[C@H]1N[C][C@H]2CN21 | 51.6 |